Calculated reactions, lowest barriers found (electronic energies, gas phase; products apart; closed-shell steps only; from a machine-learned potential)

CC[C@@H](C)[C@](C)(Br)C=O
→ Br.CC/C(C)=C(/C)C=O: ΔE = 0.73 ± 0.03 eV, Ea = 2.29 ± 0.03 eV  (loss of hydrogen bromide)
→ CC[C@@H](C)[C@H](C)C(=O)Br: ΔE = -0.40 ± 0.03 eV, Ea = 2.63 ± 0.03 eV
→ C/C(Br)=C/O.C=CCC: ΔE = 1.37 ± 0.03 eV, Ea = 2.73 ± 0.03 eV
→ CC(Br)=C=O.CCCC: ΔE = 1.35 ± 0.03 eV, Ea = 3.39 ± 0.03 eV
→ C=C(Br)C(C)CC.C=O: ΔE = 1.41 ± 0.03 eV, Ea = 3.69 ± 0.03 eV  (loss of formaldehyde)
C=C(COC)NCN
→ C=N.COCC(C)=N: ΔE = 0.71 ± 0.02 eV, Ea = 2.00 ± 0.03 eV
→ C=NC(=C)COC.N: ΔE = 0.79 ± 0.02 eV, Ea = 2.31 ± 0.02 eV  (loss of ammonia)
→ COC/C(C)=N\CN: ΔE = 0.06 ± 0.02 eV, Ea = 3.03 ± 0.02 eV  ([1,3] hydrogen shift)
→ CC/C(C[O-])=[NH+]/CN: ΔE = 1.31 ± 0.02 eV, Ea = 3.57 ± 0.03 eV  ([1,4] shift of a group)
→ CO[C@@H]1C[C@@H]1NCN: ΔE = 0.66 ± 0.02 eV, Ea = 3.64 ± 0.02 eV
N/C=C1\C[SiH]1O
→ N/C=C\C[SiH]=O: ΔE = -0.36 ± 0.02 eV, Ea = 1.93 ± 0.02 eV
→ C/C(C=N)=[SiH]/O: ΔE = -0.23 ± 0.02 eV, Ea = 2.00 ± 0.02 eV
→ C=C(CN)[SiH]=O: ΔE = 0.01 ± 0.02 eV, Ea = 2.54 ± 0.02 eV
→ N=CC1=C[SiH]1O.[H][H]: ΔE = 1.36 ± 0.02 eV, Ea = 2.80 ± 0.02 eV  (loss of hydrogen)
N/C=C1/OC1C=O
→ NC1O/C1=C\C=O: ΔE = -0.63 ± 0.02 eV, Ea = 0.95 ± 0.09 eV  ([1,3] shift of a group)
→ N=CC(=O)/C=C\O: ΔE = -1.86 ± 0.02 eV, Ea = 1.19 ± 0.09 eV
→ N=C[C@@]12O[C@@H]1[C@H]2O: ΔE = 1.10 ± 0.02 eV, Ea = 1.78 ± 0.02 eV
→ N/C=C1/O/C1=C/O: ΔE = 0.89 ± 0.02 eV, Ea = 3.17 ± 0.02 eV  ([1,3] hydrogen shift)
C#CCC[Si](C)(C)Cl
→ C[Si](C)(Cl)C=C1CC1: ΔE = 0.12 ± 0.02 eV, Ea = 2.63 ± 0.03 eV
→ C=C1CC[Si](C)(Cl)C1: ΔE = -1.13 ± 0.02 eV, Ea = 3.65 ± 0.09 eV
→ C/C=C1/CC[Si]1(C)Cl: ΔE = -0.37 ± 0.02 eV, Ea = 3.78 ± 0.03 eV
→ C=C1CC1[Si](C)(C)Cl: ΔE = 0.10 ± 0.02 eV, Ea = 4.27 ± 0.02 eV
CCC(C)(C)C(C#CCl)OC
→ C=O.CCC(C)(C)C=C=CCl: ΔE = 0.14 ± 0.03 eV, Ea = 2.10 ± 0.03 eV  (loss of formaldehyde)
→ CC=C(C)C.COC=C=CCl: ΔE = 0.67 ± 0.03 eV, Ea = 2.56 ± 0.03 eV
→ C=C(C)CC.COC=C=CCl: ΔE = 0.72 ± 0.03 eV, Ea = 2.65 ± 0.03 eV
→ CC[C@@]1(C)C[C@H](Cl)C=C1OC: ΔE = -1.98 ± 0.03 eV, Ea = 3.07 ± 0.04 eV